Easiest reactions found, calculated (electronic energies, gas phase; products apart; closed-shell steps only; ±1 kcal/mol)

COC(CC(C)C)(OC)c1cccs1
  C=C(C)C.COC(OC)=C1CC=CS1   energy change 43.9 kcal/mol; barrier 73.7 kcal/mol